Lowest calculated barriers found (electronic energies, gas phase; reactants and products apart; closed-shell steps only; machine-learned potential)

{"reactant": "Fc1ccc(CS)cc1", "reactions_kcal_mol": [{"product": "FC1=CCC2(C=C1)CS2", "reaction_energy": 28.3, "barrier": 62.5, "error": 2.1}, {"product": "F[C@H]1C=C[C@]2(C=C1)CS2", "reaction_energy": 28.5, "barrier": 67.4, "error": 0.6}, {"product": "C=S.Fc1ccccc1", "reaction_energy": 27.6, "barrier": 70.6, "error": 2.1}]}

---

{"reactant": "SCc1ccccc1", "reactions_kcal_mol": [{"product": "C1=CCC2(C=C1)CS2", "reaction_energy": 28.5, "barrier": 60.9, "error": 2.1}, {"product": "C=S.c1ccccc1", "reaction_energy": 28.0, "barrier": 70.6, "error": 2.1}, {"product": "SC=C1C=CCC=C1", "reaction_energy": 25.2, "barrier": 96.7, "error": 0.6, "type": "[1,5] hydrogen shift"}]}

---

{"reactant": "CC(C)(C)CS", "reactions_kcal_mol": [{"product": "C=S.CC(C)C", "reaction_energy": 28.4, "barrier": 78.5, "error": 0.4}, {"product": "C.CC(C)=CS", "reaction_energy": 18.9, "barrier": 82.0, "error": 0.4, "type": "loss of methane"}, {"product": "CC(C)(C)C=S.[H][H]", "reaction_energy": 34.3, "barrier": 82.9, "error": 0.4, "type": "loss of hydrogen"}, {"product": "CCC(C)(C)S", "reaction_energy": 0.1, "barrier": 87.9, "error": 0.4}, {"product": "C=C(C)C.CS", "reaction_energy": 24.0, "barrier": 89.3, "error": 0.4, "type": "loss of methanethiol"}]}

---

{"reactant": "CC#CCS", "reactions_kcal_mol": [{"product": "C/C=C1\\CS1", "reaction_energy": -6.9, "barrier": 60.9, "error": 0.3}, {"product": "C=C=C=C.S", "reaction_energy": 30.2, "barrier": 70.6, "error": 0.4, "type": "loss of hydrogen sulfide"}, {"product": "C/C=C/C=S", "reaction_energy": -18.0, "barrier": 73.9, "error": 0.4}, {"product": "SCC1=CC1", "reaction_energy": 21.6, "barrier": 77.3, "error": 0.3}]}

---

{"reactant": "C=C(C)CS", "reactions_kcal_mol": [{"product": "CC1(C)CS1", "reaction_energy": -4.8, "barrier": 52.0, "error": 0.3}, {"product": "CC(C)=CS", "reaction_energy": -2.0, "barrier": 53.2, "error": 0.3}, {"product": "C=CC.C=S", "reaction_energy": 29.6, "barrier": 59.2, "error": 2.0, "type": "loss of propene"}, {"product": "C[C@@H]1C[C@@H]1S", "reaction_energy": 8.3, "barrier": 72.5, "error": 0.4}, {"product": "CC1(S)CC1", "reaction_energy": 6.9, "barrier": 72.6, "error": 2.0}, {"product": "C=C(C)C=S.[H][H]", "reaction_energy": 30.0, "barrier": 86.2, "error": 0.4, "type": "loss of hydrogen"}, {"product": "C#CC.CS", "reaction_energy": 36.8, "barrier": 111.8, "error": 2.0, "type": "loss of methanethiol"}]}

---

{"reactant": "C=CC=C.CC(C)CS", "reactions_kcal_mol": [{"product": "C/C=C\\CSCC(C)C", "reaction_energy": -20.1, "barrier": 34.5, "error": 0.6, "type": "addition"}, {"product": "C/C=C\\CCC(C)CS", "reaction_energy": -19.7, "barrier": 57.0, "error": 2.1, "type": "addition"}, {"product": "C=CCCCC(C)CS", "reaction_energy": -18.9, "barrier": 90.0, "error": 0.7, "type": "addition"}, {"product": "C=CC(C)C(C)(C)CS", "reaction_energy": -19.7, "barrier": 92.5, "error": 0.7, "type": "addition"}]}